Calculated reaction energies (electronic energies, gas phase; products apart; machine-learned potential, ±0.5 kcal/mol)

**C=C/C=C(\C)C(C)(C)O**

| product | reaction energy (kcal/mol) |
|---|---|
| C=C(/C=C\C)C(C)(C)O | 3 |
| C=C/C=C(\C)C(=C)C.O | 11 |
| C=C[C@@H]1C[C@H]1C(C)(C)O | 10 |
| C=CC[C@@]1(C)C[C@]1(C)O | 13 |
| C.C=C/C=C(\C)C(C)=O | 4 |